Computed reactions, easiest found (gas phase, electronic energies; products apart; ±3 kJ/mol)

reaction, reaction energy, barrier (kJ/mol)
C=C(Br)/C(=N/C)SC>>CSC1=C(Br)CN1C  68  186
C=C(Br)/C(=N/C)SC>>C=S.CN=C=C(C)Br  154  214
C=C(Br)/C(=N/C)SC>>C.C=NC(=S)C(=C)Br  65  284
C=C(Br)/C(=N/C)SC>>Br.C=C=C(N=C)SC  145  291
C[BH-](C)[O+]1CC1Oc1ccccc1>>CB(C)OCCOc1ccccc1  -260  113
C[BH-](C)[O+]1CC1Oc1ccccc1>>CB(C)OC(C)Oc1ccccc1  -296  173
C[BH-](C)[O+]1CC1Oc1ccccc1>>CB(C)COCOc1ccccc1  -97  328